Calculated reactions and barriers (gas phase, no zero-point energy; reactants and products apart; closed-shell steps only; from a machine-learned potential)

C(=[CH:1]\C[C:3]#[CH:4])/[OH:2].[FH:5] → C([CH:1]1C[C:3]1=[CH2:4])=[O:2].[FH:5] (exchange): broken O2-H6, F5-H7; formed C1-C3, C4-H7, H6-F5; barrier 33.0 ± 0.6 kcal/mol, reaction energy -6.3 ± 0.5 kcal/mol

C#CC/[CH:1]=[CH:2]/O.[FH:3] → C#CC[CH2:1][CH:2](O)[F:3] (addition): broken F3-H4; formed C1-H4, C2-F3; barrier 37.8 ± 0.5 kcal/mol, reaction energy -21.0 ± 0.5 kcal/mol

O/C=C/C[C:1]#[CH:2].[FH:3] → O/C=C/C[C:1](=[CH2:2])[F:3] (addition): broken F3-H4; formed C1-F3, C2-H4; barrier 46.1 ± 0.5 kcal/mol, reaction energy -27.7 ± 0.5 kcal/mol

O/C=C/C[C:1]#[CH:2].[FH:3] → O/C=C/C/[CH:1]=[CH:2]/[F:3] (addition): broken F3-H4; formed C1-H4, C2-F3; barrier 52.7 ± 0.5 kcal/mol, reaction energy -24.1 ± 0.5 kcal/mol

---

CC(C)(C)/[CH:1]=C/[OH:2] → CC(C)(C)[CH2:1]C=[O:2] ([1,3] hydrogen shift): broken O2-H3; formed C1-H3; barrier 61.4 ± 0.3 kcal/mol, reaction energy -8.1 ± 0.3 kcal/mol

CC(C)(C)/[CH:1]=[CH:2]/[OH:3] → CC(C)(C)[C:1]#[CH:2].[OH2:3] (loss of water): broken C1-H4, C2-O3; formed O3-H4; barrier 82.7 ± 0.3 kcal/mol, reaction energy +26.0 ± 0.3 kcal/mol

CC(C)(C)/C=[CH:1]/[OH:2] → CC(C)(C)C=[C:1]=[O:2].[H:3][H:4] (loss of hydrogen): broken C1-H3, O2-H4; formed H3-H4; barrier 92.4 ± 0.3 kcal/mol, reaction energy +26.3 ± 0.3 kcal/mol

---

C[N+](=[CH2:2])[O-:3].FC(F)(F)/C=C\[OH:1] → CN([CH2:2][O:1]/C=C\C(F)(F)F)[OH:3] (addition): broken O1-H4; formed O1-C2, H4-O3; barrier 13.0 ± 0.8 kcal/mol, reaction energy -12.1 ± 0.8 kcal/mol

C[N+](=[CH2:3])[O-:4].O/[CH:2]=[CH:1]\C(F)(F)F → CN1[CH2:3][C@H:1](C(F)(F)F)[C@H:2](O)[O:4]1 ([3+2] cycloaddition): formed C1-C3, C2-O4; barrier 13.3 ± 0.8 kcal/mol, reaction energy -34.9 ± 0.8 kcal/mol

---

CN(C)[CH:4]=[CH2:3].F/[CH:1]=C\[OH:2] → CN(C)[C@@H:4]([C@@H:1](F)C=[O:2])[CH3:3] (addition): broken O2-H5; formed C1-C4, H5-C3; barrier 18.1 ± 0.6 kcal/mol, reaction energy -28.1 ± 0.6 kcal/mol

CN(C)[CH:3]=[CH2:2].F/C=C\[OH:1] → CN(C)[CH:3]([O:1]/C=C\F)[CH3:2] (addition): broken O1-H4; formed O1-C3, H4-C2; barrier 19.0 ± 0.6 kcal/mol, reaction energy -14.1 ± 0.6 kcal/mol

CN(C)[CH:4]=[CH2:3].O/C=[CH:1]\[F:2] → CN(C)[C:4][CH2:3]/[CH:1]=C\O.[FH:2] (exchange): broken C1-F2, C4-H5; formed C1-C3, F2-H5; barrier 40.6 ± 0.6 kcal/mol, reaction energy +11.3 ± 0.6 kcal/mol

CN(C)[CH:3]=[CH2:2].O/[CH:1]=C\F → CN(C)[CH:3](/[C:1](O)=C/F)[CH3:2] (addition): broken C1-H4; formed C1-C3, H4-C2; barrier 57.0 ± 0.7 kcal/mol, reaction energy -22.3 ± 0.6 kcal/mol